Calculated reactions (gas phase, no zero-point energy; closed-shell steps only)

O=NC1(F)CCCC1=O
  O=C1CCCC(F)=NO1   barrier 163 ± 3 kJ/mol
  F.O=NC1=CCCC1=O   barrier 275 ± 3 kJ/mol
  O=NC1(F)CCC=C1O   barrier 322 ± 3 kJ/mol

C=CC1(C)CC=NC1
  C=NC1CC=C(C)C1   barrier 246 ± 3 kJ/mol
  C=CN1CC=C(C)C1   barrier 275 ± 2 kJ/mol
  C[C@@]12C=N[C@@H](CC1)C2   barrier 284 ± 2 kJ/mol
  CC12C=CN(CC1)C2   barrier 291 ± 2 kJ/mol
  C[C@@H]1[C@H]2N=CC[C@@]12C   barrier 313 ± 9 kJ/mol

N#CC(=S)Cc1ccc(C#N)cc1
  N#CC1=C[C@@H]2SC(C#N)=C[C@@H]2C=C1   barrier 271 ± 9 kJ/mol
  N#CC(=S)C=C1C=CC(C#N)C=C1   barrier 416 ± 4 kJ/mol

CCC1=NCCN1
  CC=C1NCCN1   barrier 304 ± 2 kJ/mol
  C=N[C-](CC)[NH+]=C   barrier 334 ± 9 kJ/mol
  CC=C=NCCN   barrier 338 ± 2 kJ/mol
  C/C=N\C(=N)CC   barrier 347 ± 2 kJ/mol
  CC/C=N/CC=N   barrier 414 ± 3 kJ/mol
  CCC1=NCC=N1.[H][H]   barrier 419 ± 2 kJ/mol

OC#CNC1=N[C@@H]2ON[C@H]12
  OC#CNC1=CNOC=N1   barrier 111 ± 3 kJ/mol
  N=C/C(=N\C=O)NC#CO   barrier 133 ± 9 kJ/mol
  OC1=CN=C2[C@H]3NO[C@H]3N12   barrier 295 ± 3 kJ/mol
  C1=CON1.N#CNC#CO   barrier 299 ± 3 kJ/mol
  OC#CNC1=NC=C1NO   barrier 458 ± 3 kJ/mol

NCCC=S
  C=CS.C=N   barrier 149 ± 1 kJ/mol
  C=CN.C=S   barrier 207 ± 2 kJ/mol
  NC/C=C/S   barrier 239 ± 1 kJ/mol
  NCC1CS1   barrier 239 ± 8 kJ/mol
  N[C@@H]1C[C@H]1S   barrier 246 ± 9 kJ/mol
  NSC1CC1   barrier 332 ± 1 kJ/mol

CCC(O)NP
  CCC=O.NP   barrier 192 ± 2 kJ/mol
  CCC=N.OP   barrier 231 ± 2 kJ/mol
  CC/C=N/P.O   barrier 243 ± 2 kJ/mol
  CC/C=N\P.O   barrier 248 ± 2 kJ/mol
  C/C=C\NP.O   barrier 250 ± 2 kJ/mol
  C/C=C/NP.O   barrier 253 ± 2 kJ/mol
  CC.O=CNP   barrier 346 ± 2 kJ/mol
  CC.O/C=N\P   barrier 430 ± 2 kJ/mol

CC(=O)CCC(=S)c1ccccc1
  CC(=O)C/C=C(/S)c1ccccc1   barrier 246 ± 4 kJ/mol
  CC1=CCC(=S)C2(C=CC=CC2)O1   barrier 273 ± 4 kJ/mol
  C=C(O)CCC(=S)c1ccccc1   barrier 302 ± 4 kJ/mol
  C/C(O)=C/CC(=S)c1ccccc1   barrier 309 ± 4 kJ/mol
  CC(=O)CCC(=S)C1=C=CC=CC1   barrier 503 ± 4 kJ/mol